Substituent effects on [R]C=CCOC([SiH3])C=C, computed (gas phase, no zero-point energy; lowest routes found; from a machine-learned potential, ±0.7 kcal/mol)

R = isopropyl: C=CC([SiH3])OC/C=C/C(C)C → C/C=C/[SiH3].CC(C)/C=C/C=O

barrier, kcal/mol
C=CCOC([SiH3])C=C → C/C=C/[SiH3].C=CC=O: 41.0
C=CC([SiH3])OC/C=C/CO → C/C=C/[SiH3].O=C/C=C/CO: 41.5
C=CC([SiH3])OC/C=C/C(F)(F)F → C/C=C\[SiH3].O=C/C=C/C(F)(F)F: 41.6
C=CC([SiH3])OC/C=C/OC(F)(F)F → C/C=C/[SiH3].O=C/C=C/OC(F)(F)F: 42.5
C=CC([SiH3])OC/C=C/C(C)C → C/C=C/[SiH3].CC(C)/C=C/C=O: 42.5
C=CC([SiH3])OC/C=C/C=O → C/C=C/[SiH3].O=C/C=C/C=O: 43.0
C#C/C=C/COC([SiH3])C=C → C#C/C=C/C=O.C/C=C\[SiH3]: 43.2